[1,5] hydrogen shift, calculated (electronic energies, gas phase; closed-shell steps only; machine-learned potential, ±0.6 kcal/mol)

barrier, reaction energy in kcal/mol
FC1=CC=CC1 | FC1=CCC=C1 | 31.2 | -1.1
C/C(N)=C(/C)C#CN | CC(=N)C(C)=C=CN | 72.0 | -4.6
CC(C)=NC#CC1=CN1 | CC(C)=NC=C=C1C=N1 | 60.8 | -17.6
CCN(/C(C)=C/C#N)C(O)Cl | C=C(C=C=N)N(CC)C(O)Cl | 72.8 | +29.9
CC1=NC(S)=CC1O | CC1=C(O)CC(S)=N1 | 32.5 | -6.0
CC1=NC(S)=CC1O | C=C1N=C(S)CC1O | 72.3 | -3.3
CC1=C(N)N=C(N)CO1 | CC1OC=C(N)N=C1N | 43.5 | +0.7
C/C(=C(/O)C=O)C(C)(F)Cl | C=C(/C(O)=C\O)C(C)(F)Cl | 40.8 | +16.7
N/C=C\C1=C(N)CCC1Cl | N=C1CCC(Cl)/C1=C/CN | 42.6 | +10.9
P/C=C1\C(Br)=CC1Cl | P=CC1=C(Br)CC1Cl | 61.1 | -6.6
CC/C=N\C(=O)O | C/C=C\N=C(O)O | 37.3 | +12.4
C=CC(C)=C=CCl | C/C=C(\C)C#CCl | 79.9 | +5.5
CN=C=C=C(C)C=O | C=NC#CC(C)C=O | 74.5 | +3.6
CCN/C(C=S)=C/N | CCN/C(C=N)=C/S | 14.2 | +3.1
CC1=C(N=C=NO)C=CC1 | CC1C=CC=C1N=C=NO | 30.0 | +0.7